Computed reactions and barriers (gas phase, electronic energies; relative to separate molecules; products apart, ions in contact)

CSNC(O)[OH:3].N#CC#C[CH:2]=[CH2:1]>>CSNC(O)[O:3][CH2:1][CH2:2]C#CC#N
broken O3-H4; formed C1-O3, C2-H4
barrier 51.0 ± 0.8 kcal/mol, ΔE -14.8 ± 0.8 kcal/mol

C=CC#C[C:1]#[N:2].CSNC(O)[OH:3]>>C=CC#C[C:1](=[NH:2])[O:3]C(O)NSC
broken O3-H4; formed C1-O3, N2-H4
barrier 57.0 ± 0.8 kcal/mol, ΔE -9.3 ± 0.8 kcal/mol

FCN=[C:1]=[NH:2].[SH2:3]>>FC/N=[C:1](/[NH2:2])[SH:3]
broken S3-H4; formed C1-S3, N2-H4
barrier 30.9 ± 0.4 kcal/mol, ΔE -21.8 ± 0.4 kcal/mol

N=[C:2]=[N:1]CF.[SH2:3]>>N=[C:2]([NH:1]CF)[SH:3]
broken S3-H4; formed N1-H4, C2-S3
barrier 36.6 ± 0.4 kcal/mol, ΔE -22.0 ± 0.4 kcal/mol

N=[C:2]=N[CH2:1][F:3].[SH2:4]>>N=[C:2](N=[CH2:1])[SH:4].[FH:3]
broken C1-F3, S4-H5; formed C2-S4, F3-H5
barrier 37.2 ± 0.5 kcal/mol, ΔE -3.3 ± 0.4 kcal/mol

CC(=O)OC1=CC(=O)[NH:2]C1=[O:1].[CH2:3]=[PH:4]>>CC(=O)OC1=CC(=O)[N:2]=C1[O:1][PH:4][CH3:3]
broken N2-H5; formed O1-P4, H5-C3
barrier 25.0 ± 0.9 kcal/mol, ΔE -14.2 ± 0.9 kcal/mol

C[C:3](=O)[O:2]C1=[CH:1]C(=O)NC1=O.[CH2:4]=[PH:5]>>C[C:3](=O)[CH2:4][PH:5][CH:1]1C(=O)NC(=O)C1=[O:2]
broken O2-C3; formed C1-P5, C3-C4
barrier 25.9 ± 0.9 kcal/mol, ΔE -28.9 ± 0.9 kcal/mol

CC(=O)OC1=CC(=O)[NH:1]C1=O.[CH2:2]=[PH:3]>>CC(=O)OC1=CC(=O)[N:1]([PH:3][CH3:2])C1=O
broken N1-H4; formed N1-P3, H4-C2
barrier 43.8 ± 0.9 kcal/mol, ΔE -34.2 ± 0.9 kcal/mol

CC(=O)O[C:2]1=CC(=[O:1])NC1=O.[CH2:3]=[PH:4]>>CC(=O)O[C:2]12C=C(NC1=O)[O:1][CH2:3][PH:4]2
formed O1-C3, C2-P4
barrier 44.9 ± 0.9 kcal/mol, ΔE 34.9 ± 0.9 kcal/mol

CC(=O)OC1=[CH:2]C(=[O:1])NC1=O.[CH2:3]=[PH:4]>>CC(=O)OC1=[C:2]=C([O:1][PH:4][CH3:3])NC1=O
broken C2-H5; formed O1-P4, H5-C3
barrier 49.6 ± 0.9 kcal/mol, ΔE 27.0 ± 0.9 kcal/mol

N=[C:2]=[N:1]CB(O)O.[N+](#[CH:3])[O-:4]>>N=[c:2]1[n:1](CB(O)O)[cH:3]n[o:4]1
formed N1-C3, C2-O4
barrier 25.4 ± 0.7 kcal/mol, ΔE -57.2 ± 0.7 kcal/mol

N=[C:1]=NCB(O)O.[O-][N+]#[CH:2]>>[NH-]/[C:1](=N/CB(O)O)[CH:2]=[N+]=O
formed C1-C2
barrier 32.7 ± 2.1 kcal/mol, ΔE 18.6 ± 2.1 kcal/mol

N=C=NCB(O)[OH:1].[N+](#[CH:2])[O-:3]>>N=C=NCB(O)[O:1]/[CH:2]=N\[OH:3]
broken O1-H4; formed O1-C2, H4-O3
barrier 33.1 ± 0.7 kcal/mol, ΔE -21.9 ± 0.7 kcal/mol

OB(O)[CH2:1][N:2]=C=[NH:3].[N+](#[CH:4])[O-:5]>>C(#[N:2])[NH2:3].OB(O)[CH2:1][O:5][N+]#[C-:4]
broken C1-N2, C4-H6; formed C1-O5, N3-H6
barrier 72.0 ± 0.7 kcal/mol, ΔE 13.2 ± 0.7 kcal/mol

C=C[C@:1]12C[N:2]1[CH2:3][C@@H:4]2C>>C=C/[C:1](C[N:2]=[CH2:3])=[CH:4]\C
broken C1-N2, C3-C4
barrier 50.9 ± 2.1 kcal/mol, ΔE -16.5 ± 0.6 kcal/mol

C[C@@H]1[C@@:2]2(C=[CH2:1])C[N:3]2[CH2:4]1>>CC1/[C:2](=C\[CH3:1])C[N:3]=[CH:4]1
broken C2-N3, C4-H5; formed C1-H5
barrier 51.3 ± 0.6 kcal/mol, ΔE -38.4 ± 0.6 kcal/mol

C(=[CH2:1])[C@:2]12CN1C[C@@H:3]2[CH3:4]>>C(/[CH3:1])=[C:2]1/CN1C[CH:3]=[CH2:4]
broken C2-C3, C4-H5; formed C1-H5
barrier 63.2 ± 0.6 kcal/mol, ΔE 7.7 ± 0.6 kcal/mol

C=[CH:1][C@:2]12C[N:3]1C[C@@H]2C>>C=[C:1]=[C:2]1C[NH:3]CC1C
broken C1-H4, C2-N3; formed N3-H4
barrier 73.2 ± 0.6 kcal/mol, ΔE -16.3 ± 0.6 kcal/mol

C[C@H]1C[N:4]2[C@:2]1(C=[CH2:1])[CH2:3]2>>CC1C[N:4]=[CH:3]/[C:2]1=C\[CH3:1]
broken C2-N4, C3-H5; formed C1-H5
barrier 75.3 ± 0.6 kcal/mol, ΔE -41.5 ± 0.6 kcal/mol

C=C[CH:4]=[CH2:3].N=[C:2]=N[CH2:1]OC(F)(F)F>>C=C[CH2:4][CH2:3][C:2](=N)/N=[CH:1]/OC(F)(F)F
broken C1-H5; formed C2-C3, H5-C4
barrier 32.8 ± 0.9 kcal/mol, ΔE -25.0 ± 0.9 kcal/mol

C(C=[CH2:3])=[CH2:2].FC(F)(F)OCN=C=[NH:1]>>FC(F)(F)OCN=C=[N:1][CH2:2]/C=C/[CH3:3]
broken N1-H4; formed N1-C2, H4-C3
barrier 58.2 ± 0.9 kcal/mol, ΔE -15.8 ± 0.9 kcal/mol

C=[CH:3]C=[CH2:4].FC(F)(F)OCN=[C:1]=[NH:2]>>C=[C:3]=C[CH2:4][NH:2]/[CH:1]=N/COC(F)(F)F
broken C3-H5; formed C1-H5, N2-C4
barrier 62.0 ± 0.9 kcal/mol, ΔE -4.9 ± 0.9 kcal/mol

C[C:1](NCN=C=N)=[O:2].C[N+](=[CH2:3])[O-:4]>>CN1[CH2:3][O:2][C:1](C)(NCN=C=N)[O:4]1
formed C1-O4, O2-C3
barrier 21.2 ± 0.9 kcal/mol, ΔE -3.1 ± 0.9 kcal/mol

C=[N+:2]([O-])[CH3:3].CC(NCN=C=N)=[O:1]>>C/C(=[NH+]/CN=C=N)[O:1][CH3:3].C=[N:2][O-]
broken N2-C3; formed O1-C3
barrier 85.0 ± 1.1 kcal/mol, ΔE 53.9 ± 0.9 kcal/mol

O=C1N[C:1](=[O:2])C=C1Cl.[SH2:3]>>O=C1N[C:1]([OH:2])([SH:3])C=C1Cl
broken S3-H4; formed C1-S3, O2-H4
barrier 34.5 ± 0.7 kcal/mol, ΔE 3.2 ± 0.6 kcal/mol

O=C1NC(=O)[C:2](Cl)=[CH:1]1.[SH2:3]>>O=C1NC(=O)[C:2](Cl)([SH:3])[CH2:1]1
broken S3-H4; formed C1-H4, C2-S3
barrier 45.3 ± 2.1 kcal/mol, ΔE -19.9 ± 0.6 kcal/mol

O=C1NC(=[O:1])C=[C:2]1Cl.[SH2:3]>>O=C1NC([OH:1])=C[C:2]1(Cl)[SH:3]
broken S3-H4; formed O1-H4, C2-S3
barrier 52.8 ± 2.1 kcal/mol, ΔE 2.4 ± 0.6 kcal/mol

O=C1NC(=O)[C:2](Cl)=[CH:1]1.[SH2:3]>>O=C1NC(=O)[C@H:2](Cl)[C@H:1]1[SH:3]
broken S3-H4; formed C1-S3, C2-H4
barrier 53.0 ± 0.7 kcal/mol, ΔE -18.3 ± 0.6 kcal/mol

O=C1NC(=[O:1])C(Cl)=[CH:2]1.[SH2:3]>>O=C1NC([OH:1])=C(Cl)[CH:2]1[SH:3]
broken S3-H4; formed O1-H4, C2-S3
barrier 53.2 ± 2.1 kcal/mol, ΔE 3.0 ± 0.6 kcal/mol

C[S:4][CH2:1][C:2]#[O+:3]>>C/[S+:4]=[C:2]1/[CH2:1][O:3]1
broken C1-S4; formed C1-O3, C2-S4
barrier 49.0 ± 2.0 kcal/mol, ΔE 20.3 ± 0.4 kcal/mol

C([CH2:1][S:3][CH3:4])#[O+:2]>>C(=[CH2:1])=[OH+:2].[S:3]=[CH2:4]
broken C1-S3, C4-H5; formed O2-H5
barrier 66.7 ± 0.3 kcal/mol, ΔE 56.7 ± 0.3 kcal/mol

C([C:1]#[O+:2])[S:3][CH3:4]>>C1[C:1]2([OH:2])[S+:3]1[CH2:4]2
broken C4-H5; formed C1-S3, C1-C4, O2-H5
barrier 75.9 ± 0.4 kcal/mol, ΔE 0.2 ± 0.3 kcal/mol

CN=C=C[N:3]=[O:4].O[C:2](F)=C=[NH:1]>>CN=C=C[N:3]([C:2](O)(F)C#[N:1])[OH:4]
broken N1-H5; formed C2-N3, H5-O4
barrier 5.4 ± 0.8 kcal/mol, ΔE -57.3 ± 0.8 kcal/mol

CN=[C:3]=[CH:4]N=O.N=[C:1]=C(F)[OH:2]>>C/N=[C:3](\[C:1](=N)C(F)=[O:2])[CH2:4]N=O
broken O2-H5; formed C1-C3, H5-C4
barrier 13.7 ± 0.8 kcal/mol, ΔE -67.8 ± 0.8 kcal/mol

CN=[C:3]=CN=[O:4].N=[C:1]=[C:2](O)F>>C/N=[C:3]1\C=N[O:4][C:1](=N)[C:2]1(O)F
formed C1-O4, C2-C3
barrier 14.0 ± 0.8 kcal/mol, ΔE -82.4 ± 0.8 kcal/mol

NC[N:1]=C=[NH:2].[NH3:3]>>NC[NH:1]C#[N:2].[NH3:3]
broken N2-H4, N3-H5; formed N1-H5, H4-N3
barrier 15.1 ± 0.4 kcal/mol, ΔE -4.4 ± 0.4 kcal/mol

NCN=[C:1]=[NH:2].[NH3:3]>>NCN=[C:1]([NH2:2])[NH2:3]
broken N3-H4; formed C1-N3, N2-H4
barrier 36.1 ± 0.4 kcal/mol, ΔE -23.4 ± 0.4 kcal/mol

CN(C)[CH:3]=[CH2:2].N=C=N[CH2:1]C(F)(F)F>>CN(C)[C@H:3]([C@H:1](N=C=N)C(F)(F)F)[CH3:2]
broken C1-H4; formed C1-C3, H4-C2
barrier 46.6 ± 0.9 kcal/mol, ΔE -19.3 ± 0.9 kcal/mol